Calculated relative energies of isomers, eV (gas phase, no zero-point energy; best shapes found)

N[C@@H]1CCCC[C@H]1Cl  0.00
N[C@@H]1CCC[C@H]1CCl  0.36 ± 0.02
[NH3+]C1CCCC[C-]1Cl  2.78 ± 0.02

CC(=S)C(Cl)N(O)P  0.00
C[C@@]1(S)ON(P)[C@H]1Cl  0.34 ± 0.02
C[C@]([O-])(S)[C@H](Cl)[N+]#[PH2]  1.41 ± 0.09

CC1CSCN1C  0.00
CN1CCCSC1  0.05 ± 0.02
C=CCSCNC  0.72 ± 0.02

C=C1CCC(=O)C(N)(O)N1  0.00
CC(=N)CCC(=O)C(=N)O  0.05 ± 0.03
N=C1CC/C(=C(\N)O)OC1  0.83 ± 0.03
C=C1CC[C@@]2(O)N[C@@]2(O)N1  1.03 ± 0.03